Computed reactions and barriers (gas phase, electronic energies; reactants and products apart; closed-shell steps only; from a machine-learned potential)

reactant: O=C(Cl)C([S:3][CH2:2][CH3:1])=[O:4]
product: O=C(Cl)C(=[S:3])[OH:4].[CH2:1]=[CH2:2]
bonds: broken C1–H5, C2–S3; formed O4–H5
reaction energy: +32.1 ± 0.6 kcal/mol
barrier: 55.2 ± 0.6 kcal/mol

reactant: C[CH2:1][S:2]C(C(=O)Cl)=[O:3]
product: C[CH2:1][O:3]C(C(=O)Cl)=[S:2]
bonds: broken C1–S2; formed C1–O3
reaction energy: +12.7 ± 0.6 kcal/mol
barrier: 59.3 ± 0.6 kcal/mol

reactant: O=C(Cl)C(=O)[S:3][CH2:2][CH3:1]
product: O=C(Cl)C(=O)[SH:3].[CH2:1]=[CH2:2]
bonds: broken C1–H4, C2–S3; formed S3–H4
reaction energy: +29.0 ± 0.6 kcal/mol
barrier: 74.5 ± 0.6 kcal/mol

reactant: CC[S:1][C:2](=O)[C:3](=O)Cl
product: CC[S:1][C:3](=O)Cl.[O+]#[C-:2]
bonds: broken S1–C2, C2–C3; formed S1–C3
reaction energy: +0.2 ± 0.6 kcal/mol
barrier: 78.4 ± 2.1 kcal/mol

* * *

reactant: O=[C:1]=C1[CH2:2][C:3]12CNN2
product: O=[C:1]1/C(=[C:3]2\CNN2)[CH2:2]1
bonds: broken C2–C3; formed C1–C2
reaction energy: +4.4 ± 0.6 kcal/mol
barrier: 40.7 ± 2.1 kcal/mol

reactant: O=C=[C:1]1C[C:2]12NN[CH2:3]2
product: O=C=[CH:1]C[C:2]1=[CH:3]NN1
bonds: broken C1–C2, C3–H4; formed C1–H4
reaction energy: -17.4 ± 0.6 kcal/mol
barrier: 47.7 ± 0.7 kcal/mol

* * *

reactant: CCC[C:1](Br)=[NH:2].CC[c:3]1ncoc1[CH3:4]
product: CCC[C@@:1](Br)([NH2:2])[C@@:3]1(CC)N=COC1=[CH2:4]
bonds: broken C4–H5; formed C1–C3, N2–H5
reaction energy: +0.1 ± 1.0 kcal/mol
barrier: 40.5 ± 1.0 kcal/mol

* * *

reactant: FC([O:2][CH3:1])=[S:3]
product: FC(=[O:2])[S:3][CH3:1]
bonds: broken C1–O2; formed C1–S3
reaction energy: -19.3 ± 0.3 kcal/mol
barrier: 52.3 ± 0.4 kcal/mol

reactant: S=[C:3]([O:2][CH3:1])[F:4]
product: S=[C:3]=[O:2].[CH3:1][F:4]
bonds: broken C1–O2, C3–F4; formed C1–F4
reaction energy: -13.8 ± 0.3 kcal/mol
barrier: 69.9 ± 0.3 kcal/mol

reactant: F[C:3](=S)[O:2][CH3:1]
product: F[CH:3]=S.[CH2:1]=[O:2]
bonds: broken C1–H4, O2–C3; formed C3–H4
reaction energy: +28.2 ± 0.3 kcal/mol
barrier: 87.8 ± 2.0 kcal/mol

* * *

reactant: Br[C:3]12C[NH+:4]1[BH2-:1][CH2:2]2
product: Br[C:3](C[NH:4][BH2:1])=[CH2:2]
bonds: broken B1–C2, C3–N4
reaction energy: -35.5 ± 0.4 kcal/mol
barrier: 14.9 ± 0.4 kcal/mol

reactant: BrC12[CH2:2][BH2-:1][NH+:4]1[CH2:3]2
product: BrC1([NH:4][BH2:1])[CH2:2][CH2:3]1
bonds: broken B1–C2, C3–N4; formed C2–C3
reaction energy: -28.3 ± 0.4 kcal/mol
barrier: 54.1 ± 2.0 kcal/mol

reactant: BrC12C[BH2-:1][NH+:3]1[CH2:2]2
product: BrC1([CH3:2])C[BH:1][NH:3]1
bonds: broken B1–H4, C2–N3; formed C2–H4
reaction energy: -45.3 ± 0.4 kcal/mol
barrier: 60.7 ± 0.5 kcal/mol

* * *

reactant: C[SiH2]O[CH:3]([S:2]/C(O)=[CH:1]/C)[CH3:4]
product: C[CH2:1]C(O)=[S:2].C[SiH2]O[CH:3]=[CH2:4]
bonds: broken S2–C3, C4–H5; formed C1–H5
reaction energy: +10.3 ± 0.7 kcal/mol
barrier: 40.8 ± 0.7 kcal/mol

reactant: C[SiH2]O[CH:3](C)[S:2]/C(O)=[CH:1]/C
product: C[SiH2]O[C@H:3](C)[C@H:1](C)C(O)=[S:2]
bonds: broken S2–C3; formed C1–C3
reaction energy: -14.4 ± 0.7 kcal/mol
barrier: 53.5 ± 0.7 kcal/mol

reactant: C[SiH2]OC(C)S/C(=[CH:1]/C)[OH:2]
product: C[SiH2]OC(C)SC([CH2:1]C)=[O:2]
bonds: broken O2–H3; formed C1–H3
reaction energy: -17.5 ± 0.7 kcal/mol
barrier: 57.0 ± 0.7 kcal/mol

reactant: C/C=C(\O)S[CH:1]([CH3:2])[O:3][SiH2]C
product: C/C=C(\O)S[CH:1]=[CH2:2].C[SiH2][OH:3]
bonds: broken C1–O3, C2–H4; formed O3–H4
reaction energy: +17.4 ± 0.7 kcal/mol
barrier: 61.6 ± 0.7 kcal/mol

reactant: C/C=[C:1](/SC(C)O[SiH2:3]C)[OH:2]
product: C/C=[CH:1]/S[C@H](C)O[Si@H:3](C)[OH:2]
bonds: broken C1–O2, Si3–H4; formed C1–H4, O2–Si3
reaction energy: -41.3 ± 0.7 kcal/mol
barrier: 66.1 ± 0.8 kcal/mol